Lowest calculated barriers found (electronic energies, gas phase; products apart; closed-shell steps only)

**NOCPN**

| product | reaction energy (kcal/mol) | barrier (kcal/mol) |
|---|---|---|
| C=O.NPN | -32.1 ± 0.3 | 46.1 ± 0.4 |
| C=PN.NO | +9.3 ± 0.3 | 57.6 ± 0.3 |
| NCPON | -2.2 ± 0.3 | 69.6 ± 0.5 |

**CSC[C@@]1(C)NSCC[C@H]1C**

| product | reaction energy (kcal/mol) | barrier (kcal/mol) |
|---|---|---|
| CS[C@]1(C)C[C@H](C)CCSN1 | +0.3 ± 0.8 | 93.3 ± 0.8 |
| CCCCS/N=C(\C)CSC | +6.4 ± 0.8 | 100.9 ± 0.8 |
| C.CSCC1=NSCCC1C | +10.2 ± 0.8 | 101.6 ± 0.8 |
| C=CCCSNC(C)CSC | +21.7 ± 0.8 | 110.7 ± 0.8 |